Dissociation, calculated reaction energy and barrier (gas phase, electronic energies; products in contact; closed-shell steps only; machine-learned potential)

(reaction energy, barrier; eV)
C=CCNC(Cl)(Br)CN | C=CC/[NH+]=C(\Cl)CN.[Br-] | 0.23 ± 0.03 | 0.66 ± 0.03
BCC[C@@](C)(C=O)[C@H](N)Br | BCCC(C)(C=[NH2+])C=O.[Br-] | 0.49 ± 0.03 | 0.99 ± 0.03
C[C@@H]1CCS[C@@]1(C)SN | CC1=[S+]CCC1C.N[S-] | 2.19 ± 0.09 | 2.22 ± 0.09
CCNSC(C)OC | C/C=[O+]/C.CCN[S-] | 2.33 ± 0.09 | 2.47 ± 0.09